Calculated relative energies of isomers, kcal/mol (gas phase, electronic energies; best shapes found; ±0.6 kcal/mol)

CC[C@@H]1C(=O)NC(=O)[C@@H]1OC < CC[C@@H]1C(O)=NC(=O)[C@@H]1OC ≈ CC[C@@H]1C(=O)N=C(O)[C@@H]1OC < CC/C=C(\OC)C(=O)NC=O < CCC(C(N)=O)C(=C=O)OC
0, 17, 17, 26, 40

CC(C)C1C(=O)NC(=O)C1S(C)=O < CC(C)C(C(N)=O)C(=C=O)S(C)=O < CC(C)C1C(=O)N=C([O-])C1[S+](C)O ≈ CC(C)=CC(=O)N/C([O-])=C/[S+](C)O
0, 33, 40, 40

CCC#CC#CBr < CC=C=C=C=CBr < BrC#CC=C1CC1 < BrC=C=C=C1CC1
0, 1, 9, 11

C=C(O)C(=C)C(=O)F < CC1=C(C(=O)F)CO1 < C=C=C(CO)C(=O)F < C#C/C(CO)=C(\O)F < C=C=C1COC1(O)F
0, 7, 16, 37, 38

O=C1NC(=O)[C@@H](c2ccc(Cl)cc2)[C@H]1O < O=C1N=C(O)[C@H](O)[C@@H]1c1ccc(Cl)cc1 < O=C1N[C@]2(O)O[C@@H]2[C@@H]1c1ccc(Cl)cc1
0, 17, 29

CC(=S)/C(F)=C(/C)C(F)=S < CSC(F)=C=C(F)C(C)=S < C=C(S)C(F)=C=C(F)SC < CSS/C(C)=C(/F)C#CF
0, 25, 28, 36

NC1(N)[C@@H]2CC(=O)[C@@]21O < C=C=C(O)C(N)(N)C=O < NC1(N)C(O)=C2CC1O2
0, 7, 68

O=C1NC(=O)[C@@H](c2ccc(C(F)(F)F)cc2)[C@H]1Br < O=C1N=C(O)[C@H](Br)[C@@H]1c1ccc(C(F)(F)F)cc1 < NC(=O)C(C(Br)=C=O)c1ccc(C(F)(F)F)cc1
0, 16, 31

O=C1NC(=O)[C@@H](Br)[C@@H]1F < O=C1N=C(O)[C@@H](Br)[C@@H]1F < N=C1OC(=O)[C@@H](Br)[C@@H]1F < O=C1NC(O)=C(Br)C1F < O=C1NC(O)=C(F)C1Br
0, 16, 17, 20, 24

C=C1C(CO)=CCC1(O)CO < OCC1=C2COCC2(O)CC1 < C=C1[C@@]2(O)CC[C@]1(CO)OC2 < C=C(C(=O)CO)/C(=C\C)CO < C[C@@]12O[C@]1(CO)CC=C2CO < C=C=C(CO)CCC(=O)CO
0, 2, 3, 7, 12, 21